Easiest reactions found, calculated (gas phase, no zero-point energy; relative to separate molecules; products apart, ions in contact; closed-shell steps only)

reaction, barrier, reaction energy (kcal/mol)
NC1CSN1.PC1C=N1 >> NC(CS)/N=C/N=C/P  49 ± 1  -60 ± 1
NC1CSN1.PC1C=N1 >> P/C=N\[CH-][NH2+]C1CSN1  53 ± 1  8 ± 1
ONC1=NN(Br)NCO1 >> Br.ONC1=NN=NCO1  8 ± 1  -7 ± 1
ONC1=NN(Br)NCO1 >> ONC1(Br)N=NNCO1  9 ± 1  -16 ± 1
ONC1=NN(Br)NCO1 >> C=[NH+]/N=N\C(=O)NO.[Br-]  25 ± 1  15 ± 1
ONC1=NN(Br)NCO1 >> C=NN(Br)NC(=O)NO  44 ± 1  -6 ± 1
ONC1=NN(Br)NCO1 >> O/N=C1/NN(Br)NCO1  48 ± 1  -4 ± 1
ONC1=NN(Br)NCO1 >> N=COC(/N=N/Br)NO  65 ± 1  -13 ± 1
C=C[C@H](OC(C)=N)[C@@H]1CO1 >> C=C[C@H](O)[C@@H]1CO1.CC#N  62 ± 1  9 ± 1
C=C[C@H](OC(C)=N)[C@@H]1CO1 >> C=CC(OC(C)=N)C(C)=O  68 ± 2  -29 ± 1
FC1CCSS1.NSC(O)=C=O >> NS[C@](O)(C=O)[C@@H]1CSS[C@H]1F  46 ± 2  -30 ± 1
CC(N)CCOCON >> C=CC(C)N.NOCO  73 ± 1  13 ± 1
CC(N)CCOCON >> C/C=C/COCON.N  75 ± 1  15 ± 1
CC(N)CCOCON >> C.N=CCCOCON  87 ± 2  15 ± 1
NC(=O)/C=C/P >> NC(=O)C1CP1  47 ± 2  -6 ± 1
NC(=O)/C=C/P >> N=C(O)/C=C/P  47 ± 1  11 ± 1
NC(=O)/C=C/P >> N/C(O)=C/C=P  64 ± 1  15 ± 1
NC(=O)/C=C/P >> NC(O)=C=CP  68 ± 1  40 ± 1
NC(=O)/C=C/P >> C=CP.N=C=O  78 ± 1  18 ± 1
NC(=O)/C=C/P >> O=C1NC1CP  83 ± 1  34 ± 1
Oc1cs[nH]c1=S.SSC1=NNC1 >> O=C1C(=S)NS[C@H]1[C@@]1(SS)CNN1  23 ± 1  -6 ± 1
CN(C)[C@H]1CB(N)[C@@H]1Cl >> CN(C)[C@H]1C[C@@H]1B(N)Cl  59 ± 1  -27 ± 1
CN(C)[C@H]1CB(N)[C@@H]1Cl >> C[C@@H]([C@@H](Cl)B=N)N(C)C  72 ± 1  12 ± 1
CN(C)[C@H]1CB(N)[C@@H]1Cl >> CN(C)C(CCl)CB=N  73 ± 1  11 ± 1